Substituent effects on [R]C=CC=O with ozone ([3+2] cycloaddition), calculated (electronic energies, gas phase; relative to separate molecules; lowest routes found)

R = ethyl: CC/C=C/C=O.O=[O+][O-] → CC[C@@H]1OOO[C@H]1C=O

| R | barrier (kcal/mol) | reaction energy (kcal/mol) |
|---|---|---|
| chloro | 5.3 ± 0.7 | -50.2 ± 0.8 |
| 2-thienyl | 3.9 ± 0.8 | -46.3 ± 0.8 |
| 4-aminophenyl | 4.6 ± 1.0 | -47.6 ± 1.0 |
| ethyl | 3.7 ± 0.5 | -52.0 ± 0.4 |
| bromo | 7.0 ± 1.1 | -50.1 ± 1.0 |
| fluoromethyl | 4.1 ± 0.7 | -52.0 ± 0.6 |
| trifluoromethoxy | 8.4 ± 0.9 | -52.6 ± 0.9 |
| H | 4.4 ± 0.4 | -50.9 ± 0.3 |
| cyano | 5.9 ± 0.6 | -45.0 ± 0.7 |
| benzyl | 6.8 ± 0.6 | -51.9 ± 0.6 |